Computed reactant, transition state and product (electronic energies, gas phase; from a machine-learned potential, ±0.8 kcal/mol)

C=NC(BO)(CCC)C(N)=S → C=NC(C=S)(CCC)B(N)O

24
reactant, positions in Å
C -1.878 -0.646 1.708
N -0.620 -0.624 1.855
C 0.251 -0.365 0.703
B 0.254 -1.640 -0.270
O -0.822 -2.455 -0.250
C -0.174 0.889 -0.120
C 0.010 0.813 -1.633
C -0.433 2.108 -2.297
C 1.682 -0.212 1.220
N 1.865 -0.667 2.459
S 2.914 0.396 0.301
H -2.493 -0.870 2.572
H -2.389 -0.462 0.763
H 1.174 -1.853 -0.994
H -0.744 -3.178 -0.874
H 0.381 1.747 0.260
H -1.230 1.071 0.086
H 1.058 0.615 -1.858
H -0.573 -0.020 -2.038
H 0.141 2.950 -1.911
H -1.488 2.308 -2.105
H -0.288 2.071 -3.375
H 2.779 -0.594 2.867
H 1.048 -0.909 2.998

24
transition state, 46.8 kcal/mol above the reactant
C -1.609 0.755 2.314
N -0.644 -0.037 2.086
C -0.087 -0.164 0.758
B 0.349 -1.663 0.412
O -0.291 -2.748 -0.134
C -0.547 0.802 -0.308
C 0.078 0.594 -1.683
C -0.445 1.612 -2.686
C 1.445 -0.287 0.916
N 1.360 -1.620 1.652
S 2.697 0.783 1.021
H -2.002 0.808 3.323
H -2.071 1.386 1.558
H 1.426 -1.095 -0.280
H 0.265 -3.516 -0.278
H -0.335 1.824 0.028
H -1.633 0.718 -0.410
H 1.164 0.684 -1.609
H -0.142 -0.417 -2.037
H -0.211 2.626 -2.363
H -1.528 1.536 -2.791
H -0.001 1.463 -3.670
H 2.247 -2.103 1.680
H 0.944 -1.467 2.569

24
product, -18.7 kcal/mol relative to the reactant
C -0.971 0.996 2.402
N 0.076 0.336 2.131
C 0.434 0.014 0.750
B 0.432 -1.601 0.677
O 0.358 -2.186 -0.563
C -0.454 0.677 -0.329
C 0.045 0.628 -1.773
C -1.020 1.162 -2.722
C 1.864 0.417 0.507
N 0.539 -2.323 1.868
S 2.788 1.353 1.443
H -1.200 1.175 3.447
H -1.663 1.399 1.664
H 2.274 0.019 -0.420
H 0.383 -3.142 -0.535
H -0.566 1.732 -0.058
H -1.451 0.230 -0.286
H 0.948 1.234 -1.867
H 0.308 -0.391 -2.049
H -1.316 2.175 -2.451
H -1.910 0.534 -2.693
H -0.659 1.183 -3.750
H 0.593 -3.323 1.935
H 0.596 -1.827 2.740

Changing bonds at start, saddle and product (Å; atoms numbered as listed): B4–H14 1.19, 1.40, 2.69; C9–N10 1.33, 1.52, 3.33; B4–N10 3.32, 1.60, 1.40; C9–H14 2.80, 1.44, 1.09


CC(=O)Oc1c[n+](C)[c-]n1C → C=C=O.CN1[C]N(C)C(=O)C1 (loss of ketene)

21
reactant, positions in Å
C 1.769 -0.506 0.307
N 0.993 0.598 0.082
C 1.482 1.818 -0.523
C -0.296 0.427 0.539
C -0.373 -0.809 1.080
N 0.893 -1.349 0.918
C 1.266 -2.669 1.372
O -1.218 1.426 0.463
C -1.986 1.549 -0.680
C -1.826 0.477 -1.720
O -2.726 2.480 -0.756
H 1.312 2.664 0.139
H 2.545 1.684 -0.691
H 0.988 2.011 -1.475
H -1.191 -1.318 1.554
H 0.639 -3.426 0.904
H 2.301 -2.828 1.086
H 1.170 -2.743 2.454
H -0.786 0.376 -2.027
H -2.445 0.742 -2.569
H -2.138 -0.483 -1.315

21
transition state, 53.4 kcal/mol above the reactant
C 1.812 -0.491 0.155
N 1.237 0.766 0.125
C 1.921 1.950 -0.348
C -0.073 0.786 0.560
C -0.405 -0.579 0.798
N 0.812 -1.270 0.594
C 0.949 -2.694 0.787
O -0.857 1.762 0.472
C -2.516 1.350 -0.772
C -2.041 0.179 -1.334
O -3.220 2.205 -0.475
H 1.499 2.821 0.145
H 2.975 1.854 -0.113
H 1.804 2.064 -1.425
H -1.093 -0.902 1.566
H 0.253 -3.236 0.146
H 1.968 -2.962 0.531
H 0.751 -2.959 1.826
H -1.254 0.363 -2.058
H -2.847 -0.456 -1.683
H -1.301 -0.430 -0.355

21
product, 13.8 kcal/mol relative to the reactant
C 2.059 -0.647 0.478
N 1.599 0.526 -0.100
C 2.463 1.586 -0.576
C 0.227 0.620 -0.185
C -0.285 -0.671 0.416
N 0.957 -1.334 0.763
C 0.971 -2.638 1.379
O -0.403 1.543 -0.653
C -3.235 1.031 -0.445
C -3.312 1.387 -1.704
O -3.189 0.694 0.668
H 2.304 2.495 -0.000
H 3.487 1.248 -0.463
H 2.250 1.800 -1.621
H -0.915 -0.477 1.284
H 0.513 -3.377 0.721
H 2.007 -2.906 1.562
H 0.423 -2.624 2.322
H -2.426 1.774 -2.174
H -4.260 1.322 -2.211
H -0.867 -1.231 -0.317

Bond lengths, start to saddle to product (Å; atoms in order): O8–C9 1.38, 2.11, 2.89; C10–H21 1.09, 1.37, 3.84; C5–H21 2.99, 1.47, 1.09